Calculated reactions, lowest barriers found (gas phase, electronic energies; relative to the pair in contact; products in contact; machine-learned potential)

Reactions of CC#[O+].FC(F)CCl
* C/C(Cl)=[O+]/CC(F)F, activation energy 198 ± 2 kJ/mol; ΔE = -12 ± 2 kJ/mol

---

Reactions of C=C[O-].O=CCCl
* C=CO.[O-]/C=C/Cl, activation energy 16 ± 2 kJ/mol; ΔE = -9 ± 2 kJ/mol  (hydrogen transfer between molecules)
* CC=O.[O-]/C=C/Cl, activation energy 49 ± 2 kJ/mol; ΔE = -33 ± 2 kJ/mol  (hydrogen transfer between molecules)

---

Reactions of FCCl.[F-]
* FCF.[Cl-], activation energy 20 ± 1 kJ/mol; ΔE = -139 ± 1 kJ/mol  (substitution at carbon)